Loss of acetylene, calculated barrier and reaction energy (gas phase, no zero-point energy; products apart; closed-shell steps only; machine-learned potential)

barrier, reaction energy in kcal/mol
C#CC(N)(O)/C(F)=C/C>>C#C.C/C=C(\F)C(N)=O  52.5 ± 0.6  -5.5 ± 0.6
C=C[C@@](N)(C=S)[C@@H](O)SCC>>C#C.CCSC(O)/C(N)=C/S  61.2 ± 0.8  34.8 ± 0.8
C=C[C@@](N)(C=S)[C@@H](O)SCC>>C#C.CCSC(O)/C([NH3+])=C/[S-]  66.5 ± 0.9  49.2 ± 0.8
C=CO[C@@](C)(N)[C@@H](C)N>>C#C.C[C@@H](N)[C@](C)(N)O  81.4 ± 0.6  29.1 ± 0.7
C#CC(C)(C)C(C)C>>C#C.C=C(C)C(C)C  99.5 ± 0.4  27.0 ± 0.3